Computed reactions and their energies (gas phase, no zero-point energy; products apart; closed-shell steps only)

# CS[C@@H]1CCC[C@@H](ON=O)C1

| product | reaction energy (kJ/mol) | kind |
|---|---|---|
| CSC1CCCC(=O)C1.N=O | 46 ± 9 |  |
| CSC1C=CCCC1.O=NO | 76 ± 3 |  |
| CSC(CC=O)CCCN=O | 47 ± 3 |  |
| CSC(CCCC=O)CN=O | 46 ± 3 |  |

---

# CP(C)(=O)[C@@H]1CCC[C@@H](C=O)C1

| product | reaction energy (kJ/mol) | kind |
|---|---|---|
| C=O.CP(C)(=O)C1C=CCCC1 | 132 ± 4 | loss of formaldehyde |
| C=CCC(C=O)CC=P(C)(C)O | 240 ± 4 |  |

---

# O=[N+]([O-])[C@@H]1CCC[C@@H](OS(=O)(=O)O)C1

| product | reaction energy (kJ/mol) | kind |
|---|---|---|
| O=NO.O=S(=O)(O)OC1C=CCCC1 | 88 ± 4 |  |
| O=NO[C@@H]1CCC[C@@H](OS(=O)(=O)O)C1 | 8 ± 4 | [1,2] shift of a group |
| O=S(=O)(O)O[C@@H]1C[C@@H]2C[C@H](C1)N(O)O2 | 44 ± 4 |  |
| O=S(=O)(O)OC1CCC/C(=[N+](\[O-])O)C1 | 53 ± 4 | [1,3] hydrogen shift |
| O=S(=O)(O)OC1CCC/C=[N+](/[O-])OC1 | 130 ± 4 | [1,3] shift of a group |

---

# C#C[C@@H]1CCC[C@H](P(C)(C)=O)C1

| product | reaction energy (kJ/mol) | kind |
|---|---|---|
| C#CC1CCCC(P(=C)(C)O)C1 | 152 ± 4 | [1,3] hydrogen shift |

---

# O=P(O)(O)[C@@H]1CCC[C@@H](Br)C1

| product | reaction energy (kJ/mol) | kind |
|---|---|---|
| O=P([O-])([OH2+])C1CCCC(Br)C1 | 133 ± 3 | [1,3] hydrogen shift |
| OP(O)(O)=C1CCCC(Br)C1 | 178 ± 3 | [1,3] hydrogen shift |
| BrC1CCCCC1.O=P(=O)O | 178 ± 3 |  |
| OP1(O)(O)C2CCCC1(Br)C2 | 191 ± 3 |  |
| C=C(Br)CCCC=P(O)(O)O | 281 ± 3 |  |

---

# [N-]=[N+]=N[C@@H]1CCC[C@@H](Br)C1

| product | reaction energy (kJ/mol) | kind |
|---|---|---|
| BrC1CCCC=NC1.N#N | -167 ± 3 | loss of nitrogen |
| BrC1CC=CCC1.[N-]=[N+]=N | 83 ± 3 |  |
| BrC1CC=NCCC1.N#N | -166 ± 3 | loss of nitrogen |
| BrC1C=CCCC1.[N-]=[N+]=N | 83 ± 3 |  |
| N=N/N=C1\CCCC(Br)C1 | 43 ± 3 | [1,4] hydrogen shift |